Calculated reactions, lowest barriers found (electronic energies, gas phase; reactants and products apart; from a machine-learned potential, ±0.02 eV)

{
  "reactant": "C#CCSC#CN",
  "reactions_ev": [
    {
      "product": "C=C=CC(N)=C=S",
      "reaction_energy": -0.76,
      "barrier": 0.98,
      "type": "[3,3] sigmatropic shift"
    },
    {
      "product": "C=C1CSC1=C=N",
      "reaction_energy": -1.18,
      "barrier": 1.78
    },
    {
      "product": "C#CCS[C]C=N",
      "reaction_energy": 1.02,
      "barrier": 3.18,
      "type": "[1,2] hydrogen shift"
    }
  ]
}


{
  "reactant": "C=C(C)O[SiH3].OC1NC1=S",
  "reactions_ev": [
    {
      "product": "C=C(CS[C@H]1N[C@@H]1O)O[SiH3]",
      "reaction_energy": -0.86,
      "barrier": 1.24,
      "type": "addition"
    },
    {
      "product": "C=C(C)O[SiH3].OC1N=C1S",
      "reaction_energy": 0.06,
      "barrier": 1.39,
      "type": "hydrogen shift, carried by another molecule"
    },
    {
      "product": "CC(CS[C]C(=N)O)O[SiH3]",
      "reaction_energy": -0.3,
      "barrier": 2.55
    }
  ]
}


{
  "reactant": "CC(C)(/C=C\\CCO)CO",
  "reactions_ev": [
    {
      "product": "C=O.CC(C)=CCCCO",
      "reaction_energy": 0.71,
      "barrier": 2.04,
      "type": "loss of formaldehyde"
    },
    {
      "product": "C=CCC(C)(C)CO.C=O",
      "reaction_energy": 0.77,
      "barrier": 2.06,
      "type": "loss of formaldehyde"
    },
    {
      "product": "C=C/C=C\\C(C)(C)CO.O",
      "reaction_energy": 0.39,
      "barrier": 3.06,
      "type": "loss of water"
    },
    {
      "product": "CC1(C)COC1CCCO",
      "reaction_energy": 0.22,
      "barrier": 3.17
    },
    {
      "product": "CC(C)(CO)CC1CCO1",
      "reaction_energy": 0.32,
      "barrier": 3.18
    },
    {
      "product": "CC1(C)COC(CCO)C1",
      "reaction_energy": -0.69,
      "barrier": 3.27
    },
    {
      "product": "C/C=C\\C(C)(C)CO.C=O",
      "reaction_energy": 0.84,
      "barrier": 4.03,
      "type": "loss of formaldehyde"
    }
  ]
}


{
  "reactant": "CC(O)/C(O)=C(\\F)C=S",
  "reactions_ev": [
    {
      "product": "CC(O)C(=O)/C(F)=C\\S",
      "reaction_energy": -0.13,
      "barrier": 0.19,
      "type": "[1,5] hydrogen shift"
    },
    {
      "product": "C[C@H]1O[C@@]1(O)/C(F)=C\\S",
      "reaction_energy": 0.84,
      "barrier": 2.27
    },
    {
      "product": "O[C@H]1C[C@]1(O)/C(F)=C\\S",
      "reaction_energy": 1.06,
      "barrier": 2.71
    },
    {
      "product": "C[C@H]1O[C@@]1(O)[C@@H](F)C=S",
      "reaction_energy": 0.92,
      "barrier": 2.86
    }
  ]
}